Computed barriers and reaction energies (electronic energies, gas phase; relative to separate molecules; from a machine-learned potential, ±0.7 kcal/mol)

C/[C:1](Br)=[CH:2]\F.C1(=[S:3])[NH:4][S:5]1 → C[C@@:1]1(Br)[C@@H:2](F)[S:5]C(=[NH:4])[S:3]1 (two become one): broken N4–S5; formed C1–S3, C2–S5; barrier 19 kcal/mol, reaction energy -64 kcal/mol

F/[CH:2]=C(/Br)[CH3:1].N1S[C:4]1=[S:3] → F[C@H:2](C(Br)=[CH2:1])[C@@:4]1([SH:3])NS1 (addition): broken C1–H5; formed C2–C4, H5–S3; barrier 23 kcal/mol, reaction energy -22 kcal/mol

C/[C:1](Br)=[CH:2]\F.S1C(=[S:3])[NH:4]1 → C[C:1](Br)([CH2:2]F)[S:3]C1=[N:4]S1 (addition): broken N4–H5; formed C1–S3, C2–H5; barrier 31 kcal/mol, reaction energy -19 kcal/mol